C#CC[Si](C)(C)Cl with 6 partners: lowest computed barriers found (gas phase, electronic energies; reactants and products apart; closed-shell steps only; machine-learned potential, ±0.6 kcal/mol)

| partner | products | barrier (kcal/mol) | reaction energy (kcal/mol) |
|---|---|---|---|
| hydrogen bromide | Br.C=C=C[Si](C)(C)Cl | 24.4 | -2.1 |
| nitric acid | C[Si](C)(Cl)CC1=CON(O)O1 | 32.3 | -20.1 |
| formic acid | C=C(C[Si](C)(C)Cl)OC=O | 32.4 | -25.8 |
| hydrogen cyanide | C[Si](C)(Cl)C=C=CC=N | 32.5 | -14.2 |
| hydrogen chloride | C=C(Cl)C[Si](C)(C)Cl | 37.7 | -29.9 |
| hydroxylamine | C#CC.C[Si](C)(Cl)ON | 42.4 | -23.1 |